[R]CCN (loss of ammonia): calculated barriers for 39 substituents R (gas phase, electronic energies; products apart; closed-shell steps only; lowest routes found)

R = silyl: NCC[SiH3] → C=C[SiH3].N

barrier, reaction energy (eV)
formyl: 2.48 ± 0.02, 0.60 ± 0.02
cyano: 2.53 ± 0.02, 0.70 ± 0.02
methylsulfinyl: 2.64 ± 0.02, 0.73 ± 0.02
acetyl: 2.65 ± 0.02, 0.67 ± 0.02
trifluoromethyl: 2.68 ± 0.02, 0.79 ± 0.02
4-cyanophenyl: 2.69 ± 0.03, 0.59 ± 0.03
difluoromethyl: 2.72 ± 0.02, 0.77 ± 0.02
silyl: 2.73 ± 0.01, 0.66 ± 0.01
ethynyl: 2.73 ± 0.02, 0.61 ± 0.02
dimethylphosphino: 2.77 ± 0.02, 0.64 ± 0.02
vinyl: 2.77 ± 0.02, 0.48 ± 0.02
isopropenyl: 2.77 ± 0.02, 0.48 ± 0.02
methylthio: 2.79 ± 0.02, 0.57 ± 0.02
trimethylsilyl: 2.80 ± 0.02, 0.63 ± 0.02
2-thienyl: 2.81 ± 0.02, 0.55 ± 0.02
propynyl: 2.82 ± 0.02, 0.59 ± 0.02
2-furyl: 2.86 ± 0.02, 0.54 ± 0.02
chloromethyl: 2.87 ± 0.02, 0.70 ± 0.02
dihydroxyboryl: 2.88 ± 0.02, 0.83 ± 0.02
4-methylphenyl: 2.88 ± 0.03, 0.57 ± 0.03
fluoromethyl: 2.88 ± 0.02, 0.71 ± 0.02
2-oxopropyl: 2.93 ± 0.02, 0.73 ± 0.02
oxiranyl: 2.95 ± 0.02, 0.63 ± 0.02
4-aminophenyl: 2.98 ± 0.03, 0.56 ± 0.03
2-hydroxyethyl: 3.01 ± 0.02, 0.56 ± 0.02
methoxymethyl: 3.04 ± 0.02, 0.69 ± 0.02
hydroxymethyl: 3.05 ± 0.02, 0.78 ± 0.02
trifluoromethoxy: 3.07 ± 0.03, 0.71 ± 0.02
carboxymethyl: 3.10 ± 0.02, 0.71 ± 0.02
tert-butyl: 3.12 ± 0.02, 0.58 ± 0.02
H: 3.13 ± 0.01, 0.72 ± 0.01
acetoxy: 3.14 ± 0.02, 0.66 ± 0.02
phenoxy: 3.15 ± 0.03, 0.63 ± 0.03
aminomethyl: 3.16 ± 0.02, 0.64 ± 0.02
cyclobutyl: 3.16 ± 0.02, 0.60 ± 0.02
fluoro: 3.19 ± 0.01, 0.67 ± 0.01
methoxy: 3.19 ± 0.02, 0.48 ± 0.02
cyclopropyl: 3.19 ± 0.02, 0.58 ± 0.02
ethyl: 3.19 ± 0.02, 0.61 ± 0.02